Computed reactions, easiest found (electronic energies, gas phase; products apart; from a machine-learned potential, ±0.03 eV)

From C=NC1=CN(C=O)OCC1[SiH3]

| product | reaction energy (eV) | barrier (eV) | kind |
|---|---|---|---|
| C=NC(=C\[SiH3])/C=N/C=O.C=O | +0.21 | 1.37 | retro-[4+2] cycloaddition |
| C=N/C(=C/N(O)C=O)C(=C)[SiH3] | +0.61 | 2.85 |  |
| C=NC1=C([SiH3])CON=C1.C=O | +1.39 | 3.33 | loss of formaldehyde |